Calculated reactions, lowest barriers found (gas phase, no zero-point energy; products apart)

Start: C#CC1CC(=O)N1
  C#C/C=[NH+]/C(=C)[O-]   Ea = 48 ± 2 kcal/mol   ΔE +32 ± 1 kcal/mol  (ring opening)
  C#CC=C.N=C=O   Ea = 49 ± 1 kcal/mol   ΔE +7 ± 1 kcal/mol  (retro-[2+2] cycloaddition)
  C#CC=N.C=C=O   Ea = 61 ± 2 kcal/mol   ΔE +33 ± 1 kcal/mol  (retro-[2+2] cycloaddition)
  C#CC1CC(O)=N1   Ea = 64 ± 1 kcal/mol   ΔE +15 ± 1 kcal/mol  ([1,3] hydrogen shift)
  C=C1NC=C=CO1   Ea = 75 ± 1 kcal/mol   ΔE +36 ± 1 kcal/mol  ([3,3] sigmatropic shift)
  C#CC(C)N=C=O   Ea = 98 ± 1 kcal/mol   ΔE -8 ± 1 kcal/mol
Start: Cc1ccc(C2CC(=O)N2)cc1
  C=Cc1ccc(C)cc1.N=C=O   Ea = 45 ± 1 kcal/mol   ΔE +10 ± 1 kcal/mol  (retro-[2+2] cycloaddition)
  C=C=O.Cc1ccc(C=N)cc1   Ea = 52 ± 1 kcal/mol   ΔE +32 ± 1 kcal/mol  (retro-[2+2] cycloaddition)
  Cc1ccc(C(=N)CC=O)cc1   Ea = 99 ± 1 kcal/mol   ΔE +9 ± 1 kcal/mol
  Cc1ccc(C(C)N=C=O)cc1   Ea = 100 ± 1 kcal/mol   ΔE -7 ± 1 kcal/mol
Start: O=C1N[C@H](O)[C@H]1B(O)O
  OB1O[C@@]2(O)N[C@H](O)[C@@H]12   Ea = 50 ± 1 kcal/mol   ΔE +34 ± 1 kcal/mol
  N=CO.O=C=CB(O)O   Ea = 52 ± 1 kcal/mol   ΔE +17 ± 1 kcal/mol  (retro-[2+2] cycloaddition)
  O.O=C1N=CC1B(O)O   Ea = 61 ± 1 kcal/mol   ΔE +29 ± 1 kcal/mol  (loss of water)